[1,3] hydrogen shift: 25 computed examples (gas phase, no zero-point energy; closed-shell steps only; machine-learned potential)

(barrier; kcal/mol)
C=CCC(N)=O | C=C/C=C(\N)O | 62.5 ± 0.4
C=CCOC | C/C=C/OC | 75.6 ± 0.3
CC(=O)c1ccncc1 | C=C(O)c1ccncc1 | 68.0 ± 0.6
C=C=C1CCC1(CC)OC | C=CC1=CCC1(CC)OC | 89.4 ± 0.4
CC(=O)C=O | C=C(O)C=O | 71.7 ± 0.2
CCC/C(=N\CC=O)OC | CCC/C(=N\C=C\O)OC | 66.0 ± 0.7
CNCC1CCCC1=O | CNCC1=C(O)CCC1 | 78.6 ± 0.7
OB(O)C/C=C/[SiH3] | OB(O)/C=C\C[SiH3] | 79.4 ± 0.5
O=CCC(=O)O | O=C(O)/C=C\O | 61.8 ± 0.3
O=C(Cc1cccs1)C(F)F | O/C(=C/c1cccs1)C(F)F | 67.6 ± 0.8
COP(=O)(/C=C/CC(N)=O)OC | COP(O)(=C=CCC(N)=O)OC | 68.1 ± 0.8
NC(=O)C/C=C\O | N=C(O)C/C=C\O | 46.9 ± 0.5
CC(=O)CC(=O)C#N | CC(=O)/C=C(/O)C#N | 64.1 ± 0.6
CC(=O)CC(=O)[Si](C)(C)C | CC(=O)/C=C(/O)[Si](C)(C)C | 55.9 ± 0.7
N#CCCC(=O)C1CCC1 | N#CC/C=C(\O)C1CCC1 | 72.4 ± 0.7
NC(=O)CC(=O)S | N=C(O)CC(=O)S | 47.5 ± 0.5
C[C@H]1CN1[C@@H](C)C(=O)[SiH3] | C/C(=C(\O)[SiH3])N1CC1C | 70.1 ± 0.6
CS(=O)(=O)C/C=C/C(F)(F)F | CS(=O)(O)=C/C=C/C(F)(F)F | 59.6 ± 0.8
NC(=O)C(=O)C[SiH3] | NC(=O)/C(O)=C/[SiH3] | 65.6 ± 0.5
CC(=O)/[NH+]=C/CC(F)F | C=C(O)/[NH+]=C/CC(F)F | 83.9 ± 0.7
N#CCC(=O)C1CCC1 | N#C/C=C(\O)C1CCC1 | 64.9 ± 0.6
OC/N=C1\CCCC(=S)C1 | OC/N=C1\CCC=C(S)C1 | 59.5 ± 0.7
O=CCC(=O)O | O=C(O)/C=C/O | 61.6 ± 0.3
N#CCCC(=O)Br | N#CC/C=C(/O)Br | 76.8 ± 0.5
C/C=C\S(C)(=O)=O | C=S(=O)(O)/C=C\C | 62.6 ± 0.5